Calculated relative energies of isomers, kJ/mol (electronic energies, gas phase; best shapes found; from a machine-learned potential)

isomer,energy
C#CC1(O)CCC=C1C,0
C#C[C@]12CCC[C@@]1(C)O2,24 ± 2
C=C1[C@@]2(C)C=CC[C@@]12O,25 ± 2
C#CC(=O)/C(C)=C\CC,29 ± 2

---

isomer,energy
CSC(O)Cc1ccc(C#N)cc1,0
CS[C@H]1CC2=CC=C(C#N)C[C@@H]2O1,107 ± 4
CS[C@H]1C[C@@H]2C=CC(C#N)=C[C@H]2O1,136 ± 4

---

isomer,energy
C=C1CC(CC(C)(C)C)O1,0
C#CCC(O)CC(C)(C)C,36 ± 2
C=C1CC1(O)CC(C)(C)C,66 ± 2

---

isomer,energy
C=CC(N)(Cl)CO,0
CCOCC(=N)Cl,14 ± 2
C[C@H]1OC[C@@]1(N)Cl,30 ± 2